Computed reactions and their energies (electronic energies, gas phase; products apart; closed-shell steps only; from a machine-learned potential, ±0.03 eV)

reaction, reaction energy (eV)
CCC(=C=C(C)C=O)CF>>CC/C(=C\F)C1=C(C)C1O  +1.01
CCC(=C=C(C)C=O)CF>>C/C(=C/O)C1=C(CF)C1C  +0.99
CCC(=C=C(C)C=O)CF>>C=C.CC(C#CCF)C=O  +1.60
CCC(=C=C(C)C=O)CF>>C/C=C(/C=C(/C)C=O)CF  -0.36
CCC(=C=C(C)C=O)CF>>C=O.CC#C/C(=C/F)CC  +1.40
CCC(=C=C(C)C=O)CF>>C=O.CC#C/C(=C/C)CF  +1.50